Loss of hydrogen sulfide: 10 computed examples (gas phase, no zero-point energy; products apart; closed-shell steps only; ±0.6 kcal/mol)

(barrier, reaction energy; kcal/mol)
C#C[C@@H](C)[C@H](C)CS | C#CC(C)C(=C)C.S | 71.1 | 19.5
C=C[C@@H](O)[C@H](N)CS | C=CC(O)C(=C)N.S | 77.6 | 17.2
CC1OCCC=C1CS | C=C1C=CCOC1C.S | 68.1 | 17.7
CS/C(C)=C/C(C)CS | C=C(C)/C=C(\C)SC.S | 75.8 | 17.1
C=C1O[C@@]2(C)C=CC[C@]1(S)C2 | C=C1OC2(C)C=CC=C1C2.S | 89.7 | 63.3
OC[C@@H]1CO[C@@H](S)C1 | OCC1C=COC1.S | 56.6 | 20.0
CNP(C)C/C(C)=C/C(O)S | CNP(C)C/C(C)=C/C=O.S | 37.5 | 6.9
CP(S)C(C)(C)Cl | C=PC(C)(C)Cl.S | 71.7 | 41.4
CC1=C(N)CCOC1(O)S | CC1=C(O)OCC=C1N.S | 30.9 | 17.4
CN[C@@H](O)[C@@H](C)S | C=CC(O)NC.S | 72.1 | 25.3